Computed reactions, easiest found (electronic energies, gas phase; reactants and products apart; closed-shell steps only; ±0.4 kcal/mol)

C#C/C=C/O.Cl
→ C=C=CC(O)Cl: barrier 22.4 kcal/mol, energy change -15.5 kcal/mol
→ C#CCC(O)Cl: barrier 31.1 kcal/mol, energy change -16.7 kcal/mol
→ OCC=C=CCl: barrier 47.1 kcal/mol, energy change -9.3 kcal/mol
→ C#CC(Cl)CO: barrier 48.9 kcal/mol, energy change -10.6 kcal/mol

---

CC(C)[SiH](C)O
→ CCC.C[SiH]=O: barrier 66.4 kcal/mol, energy change 40.2 kcal/mol
→ C.CC(C)[SiH]=O: barrier 67.4 kcal/mol, energy change 41.9 kcal/mol
→ C=[SiH]C(C)C.O: barrier 75.4 kcal/mol, energy change 75.9 kcal/mol
→ C=[Si](O)C(C)C.[H][H]: barrier 83.7 kcal/mol, energy change 57.8 kcal/mol
→ CC(C)=[Si](C)O.[H][H]: barrier 86.5 kcal/mol, energy change 57.1 kcal/mol
→ C[C@H]1C[Si@]1(C)O.[H][H]: barrier 87.4 kcal/mol, energy change 46.1 kcal/mol
→ C=[SiH]O.CCC: barrier 88.2 kcal/mol, energy change 52.6 kcal/mol

---

C=CO.S
→ CC(O)S: barrier 40.6 kcal/mol, energy change -21.1 kcal/mol
→ OCCS: barrier 55.5 kcal/mol, energy change -18.1 kcal/mol
→ C=CS.O: barrier 65.8 kcal/mol, energy change -5.1 kcal/mol